Easiest reactions found, calculated (gas phase, electronic energies; reactants and products apart; closed-shell steps only; ±0.6 kcal/mol)

reaction, barrier, reaction energy (kcal/mol)
CCCC(=S)C(C)O -> CCC/C(S)=C(/C)O | 60 | 1
CCCC(=S)C(C)O -> CC(O)C1(S)CCC1 | 70 | 7
CCCC(=S)C(C)O -> C=CC(=S)CCC.O | 71 | 14
CCCC(=S)C(C)O -> CC1OC1=S.CCC | 90 | 33
CCCC(=S)C(C)O -> CCCC(=S)C(C)=O.[H][H] | 92 | 24
CCCC(=S)C(C)O -> CC=O.CCCC=S | 94 | 20
C#CC1=C(N=C)OO1.O=NC(O)F -> C=NC1=C(/C=C/O/N=C(\O)F)OO1 | 34 | -53
C#CC1=C(N=C)OO1.O=NC(O)F -> C#C[C@@H]1OO/C1=N/CO[C@H](F)N=O | 44 | -18